Isomers by computed energy, kcal/mol (electronic energies, gas phase; best shapes found; from a machine-learned potential, ±0.6 kcal/mol)

isomer,energy
C=C1CPOC1OC,0
COC=C=COPC,34
C#CC(OC)OPC,37

---

isomer,energy
O=C=N[C@@]1(Cl)C[C@@]1(F)Cl,0
FC1=C(Cl)N=C(Cl)OC1,0
F[C@@]1(Cl)C(Cl)=N[C@H]2O[C@H]21,11
FC1(Cl)COC#[N+][C-]1Cl,47